Addition: 7 computed examples (gas phase, no zero-point energy; relative to separate molecules; closed-shell steps only; ±4 kJ/mol)

(barrier, reaction energy; kJ/mol)
- C=C(N)/C=N/N.C=C1NC1(N)S → C[C@](N)(/C=N/N)CC1=N[C@]1(N)S: 97, -114
- CC(O)(Br)C=O.N=C1CCC1=N → C[C@](O)(Br)[C@H](O)NC1=CCC1=N: 123, -68
- C/C(O)=C(/O)P.ClC1=CCSS1 → CC(=O)[C@](O)(P)[C@]1(Cl)CCSS1: 125, -140
- C=C=C1OS1.O/N=C1/C2[BH2-][NH+]12 → C=CC1(C2(N=O)C3[BH2-][NH+]32)OS1: 138, -186
- CSCC(=O)S.C[SiH2]CC=O → C[SiH2]CC(O)O/C(S)=C\SC: 140, 26
- CP1C=NC1S.C[SiH2]C(N)=O → C[SiH2][C@](N)(O)[C@@H]1N=C(S)P1C: 178, -39
- C1=CSC=NO1.OC/C=C/CF → FC/C=C/COC1NOC=CS1: 199, -32